[R]CC(=O)F with isoprene (addition): calculated barriers for 8 substituents R (gas phase, electronic energies; relative to separate molecules; lowest routes found; from a machine-learned potential, ±0.9 kcal/mol)

R = oxiranyl: C=CC(=C)C.O=C(F)CC1CO1 → C=C=C(C)C[C@@](O)(F)C[C@H]1CO1

| R | barrier (kcal/mol) | reaction energy (kcal/mol) |
|---|---|---|
| 2-thienyl | 41.5 | +3.5 |
| trifluoromethoxy | 41.7 | +3.7 |
| fluoro | 43.1 | +2.5 |
| hydroxy | 44.6 | +6.5 |
| cyclobutyl | 46.3 | +7.2 |
| acetoxy | 46.7 | +3.7 |
| mercapto | 46.7 | +3.6 |
| oxiranyl | 49.7 | +5.4 |